Calculated reaction path (gas phase, no zero-point energy; machine-learned potential, ±0.03 eV)

C=C(O)C(=O)C(C)N(C)N → C[C@H](N(C)N)[C@]1(O)CC1=O

Reactant (Å):
C 1.454 2.281 0.051
C 0.135 2.249 0.262
O -0.537 3.313 0.756
C -0.743 1.085 -0.031
O -1.932 1.207 0.207
C -0.187 -0.194 -0.652
C -1.330 -1.099 -1.097
N 0.789 -0.794 0.271
C 0.190 -1.285 1.501
N 1.534 -1.853 -0.316
H 1.963 1.397 -0.294
H 2.020 3.175 0.268
H -1.466 3.038 0.794
H 0.389 0.114 -1.528
H -1.944 -0.587 -1.835
H -0.949 -2.010 -1.556
H -1.974 -1.364 -0.262
H -0.475 -2.142 1.344
H -0.381 -0.485 1.971
H 0.991 -1.588 2.168
H 0.934 -2.469 -0.861
H 2.213 -1.446 -0.945

Transition state (Å), 1.81 eV above it:
C 1.211 2.149 0.276
C -0.047 2.069 0.911
O -0.745 2.876 1.522
C -0.494 1.246 -0.192
O -1.565 1.744 -0.830
C -0.136 -0.144 -0.677
C -1.420 -0.979 -0.750
N 0.938 -0.751 0.114
C 0.520 -1.205 1.433
N 1.560 -1.842 -0.552
H 1.787 1.250 0.121
H 1.632 3.124 0.063
H -1.877 2.485 -0.283
H 0.261 -0.041 -1.689
H -2.086 -0.584 -1.510
H -1.181 -2.010 -1.010
H -1.948 -0.978 0.202
H -0.156 -2.068 1.390
H 0.016 -0.393 1.955
H 1.406 -1.491 1.989
H 0.869 -2.448 -0.990
H 2.149 -1.466 -1.283

Product (Å), at 1.45 eV:
C 1.146 2.152 -0.132
C 0.192 1.955 0.964
O -0.137 2.208 2.087
C -0.169 1.349 -0.341
O -1.118 2.057 -1.094
C -0.078 -0.133 -0.655
C -1.459 -0.781 -0.712
N 0.878 -0.773 0.262
C 0.297 -1.181 1.535
N 1.499 -1.926 -0.303
H 2.054 1.566 -0.107
H 1.192 3.126 -0.602
H -1.975 1.958 -0.673
H 0.376 -0.202 -1.648
H -2.027 -0.379 -1.548
H -1.378 -1.858 -0.856
H -2.020 -0.607 0.207
H -0.398 -2.024 1.426
H -0.233 -0.348 1.989
H 1.105 -1.490 2.191
H 0.803 -2.516 -0.762
H 2.144 -1.609 -1.014

Bond lengths, start to saddle to product (Å; atoms in order): O3–H13 0.97, 2.17, 3.33; C1–C4 2.50, 1.99, 1.55; O5–H13 1.98, 0.97, 0.96